Calculated reactions (gas phase, no zero-point energy; products in contact; ±0.018 eV)

[O-]/[C:2](=[CH:1]\CO)[F:3] → [FH:3].[O-][C:2]#[C:1]CO (loss of hydrogen fluoride): broken C1-H4, C2-F3; formed H4-F3; ΔE = 0.69 eV, Ea = 1.24 eV

[O-]/C(F)=[CH:1]\C[OH:2] → O=C(F)[CH2:1]C[O-:2] ([1,3] hydrogen shift): broken O2-H3; formed C1-H3; ΔE = 0.64 eV, Ea = 1.54 eV

F/[C:1](=C/C[OH:3])[O-:2] → F[C:1]1([OH:2])[CH-]C[O:3]1 (rearrangement): broken O3-H4; formed C1-O3, O2-H4; ΔE = 2.35 eV, Ea = 3.39 eV